Isomers, calculated energies in kJ/mol (electronic energies, gas phase; best shapes found; ±3 kJ/mol)

CC1=COC(O)/C1=C\Cl  0
C[C@H]1CO[C@H](Cl)C1=C=O  10
CC(C=O)/C(C=O)=C/Cl  10
CC(=C\O)/C(C=O)=C/Cl  30
C[C@H]1C(=C=O)[C@H](Cl)[C@@H]1O  60
C[C@H]1C2=CO[C@H]1O[C@H]2Cl  248